Calculated reactions (gas phase, no zero-point energy; relative to separate molecules)

C[C@@H]1N=C(F)S[C@]1(C)Cl
* C=C1SC(F)=NC1C.Cl, barrier 44.0 ± 0.7 kcal/mol  (loss of hydrogen chloride)
* C=C(Cl)C(C)/N=C(/F)S, barrier 60.1 ± 0.6 kcal/mol
* C/C(=N/C(F)=S)C(C)Cl, barrier 64.4 ± 0.6 kcal/mol
* C/C(Cl)=C(C)/N=C(/F)S, barrier 68.0 ± 2.1 kcal/mol
* C=CC(C)(Cl)SC(=N)F, barrier 78.9 ± 0.7 kcal/mol
* C=C(Cl)C(C)NC(F)=S, barrier 80.2 ± 0.6 kcal/mol
* C/C(Cl)=C(/C)NC(F)=S, barrier 81.0 ± 0.6 kcal/mol
CC(=O)CCC(=O)OC(C)CCCl
* C[C@@H](CCCl)OC1=CC[C@](C)(O)O1, barrier 53.0 ± 0.9 kcal/mol
* C/C=C\CCl.CC(=O)CCC(=O)O, barrier 55.2 ± 0.9 kcal/mol
* C/C(O)=C/CC(=O)OC(C)CCCl, barrier 72.5 ± 0.9 kcal/mol  ([1,3] hydrogen shift)
* C.CC(CCCl)OC(=O)CC=C=O, barrier 92.3 ± 0.9 kcal/mol  (loss of methane)
* CC(=O)CCCl.CC(=O)CC[C]O, barrier 108.2 ± 0.9 kcal/mol
* CC(=O)CCOC(C)CCCl.[C-]#[O+], barrier 113.2 ± 0.9 kcal/mol  (loss of carbon monoxide)
* CC(=O)CC[C@@H]1OC[C@@H](CCCl)O1, barrier 113.3 ± 2.2 kcal/mol
C=C1CSC1N.CC(=N)CPN
* C[C@@](N)(CPN)CC1=CS[C@@H]1N, barrier 35.4 ± 0.9 kcal/mol  (addition)
* C=C(CPN)NC[C@@H]1CS[C@H]1N, barrier 40.2 ± 0.9 kcal/mol  (addition)
* C=C1CS[C@@H]1N[C@@](C)(N)CPN, barrier 54.5 ± 0.9 kcal/mol  (addition)